Isomers by computed energy, kcal/mol (electronic energies, gas phase; best shapes found; ±0.5 kcal/mol)

isomer,energy
C/C=C1\NCC(C)S1,0.0
C=CCNC(=S)CC,3.1
C=N/C(=C\C)SCC,17.1
CC=C=NCC(C)S,23.3
C/C=C1\[NH2+]C[C-](C)S1,73.7

isomer,energy
ClC1=CCNCS1,0.0
Cl[C@]12NC[C@H]1CS2,17.3
C=NC/C=C(\S)Cl,18.4
S=C(Cl)C1CNC1,19.2
SC(Cl)=C1CNC1,26.2

isomer,energy
C=C([SiH3])NBC,0.0
CBCC(=N)[SiH3],32.4
CB[SiH2]C(C)=N,39.6
C[BH-]1CC(=[NH2+])[SiH2]1,40.2

isomer,energy
FC(Cl)N=C=S,0.0
FC(=S)/N=C/Cl,10.7
FC1=NC(Cl)S1,15.6
FC1(S)N=C1Cl,39.3